Isomers, calculated energies in kJ/mol (gas phase, electronic energies; best shapes found; machine-learned potential, ±2 kJ/mol)

isomer,energy
OCC1CNC=CN1,0
N=CCNC/C=C/O,66
C=[NH+][CH-]/C=N\CCO,164

isomer,energy
CC[C@@H](C)[C@@H]1PS1,0
CCC(C)C(=P)S,62
CCC(C)C(P)=S,63
CCC(C)(P)C=S,71
C[C@@H]1CC[C@]1(P)S,94